Isomers by computed energy, kcal/mol (gas phase, no zero-point energy; best shapes found; ±0.6 kcal/mol)

CC(C)NC(=S)C#CN  0.0
CC(N)CC(=S)C#CN  10.3
C[C@H]1C[C@](S)(C=C=N)N1  13.2
CC(N)CC(S)=C=C=N  14.9
C[C@H]1C[C@](S)(C#CN)N1  25.4
C[C@H]1C[C@]2(N1)S[C@@H]2[C]N  31.0
CC1CC2(S)[C-]=C(N)[NH+]12  69.5

CC(C(=O)O)C(C)(C)N  0.0
CC(=C(O)O)C(C)(C)N  18.9
C[C-]1C(C)(C)[NH2+]C1(O)O  82.3